Lowest calculated barriers found (electronic energies, gas phase; products apart; closed-shell steps only; from a machine-learned potential)

Start: NO/C(N)=N/C(Cl)=C/F
* N=C(/N=C(/Cl)CF)ON, barrier 31.9 ± 0.6 kcal/mol; energy change 2.1 ± 0.6 kcal/mol

* * *

Start: ON=C=C=C=S
* [O-]NC#CC#[S+], barrier 61.5 ± 0.4 kcal/mol; energy change 24.8 ± 2.0 kcal/mol
* O=NC=C=C=S, barrier 71.8 ± 2.1 kcal/mol; energy change 12.5 ± 2.0 kcal/mol

* * *

Start: N#C[C@H]1C=C=CC[C@@H]1N
* C#CCC/C(N)=C/C#N, barrier 48.4 ± 0.6 kcal/mol; energy change -21.1 ± 0.6 kcal/mol

* * *

Start: CC(N[BH2-]O)=[N+](C)C
* [CH2-]/[N+](C)=C(/C)NBO.[H][H], barrier 64.5 ± 0.6 kcal/mol; energy change 34.0 ± 0.6 kcal/mol
* C=C([NH2+][BH2-]O)N(C)C, barrier 75.1 ± 0.6 kcal/mol; energy change 15.8 ± 0.6 kcal/mol
* CN(C)C1(C)[NH2+][BH2-]O1, barrier 75.3 ± 0.6 kcal/mol; energy change 13.9 ± 0.6 kcal/mol
* C/N=C(\C)[NH+](C)[BH2-]O, barrier 78.3 ± 0.6 kcal/mol; energy change 7.7 ± 0.6 kcal/mol